Lowest calculated barriers found (gas phase, no zero-point energy; products apart; closed-shell steps only; machine-learned potential)

# CC(=S)N1NS[C@@H]2C[C@@]21C
  C=C1CC1SN/N=C(\C)S   Ea = 66.1 ± 0.7 kcal/mol; ΔE = 30.4 ± 0.7 kcal/mol
  CC(=S)N1NSC(C)=C1C   Ea = 71.3 ± 0.8 kcal/mol; ΔE = -9.0 ± 0.7 kcal/mol
  C[C@]12C[C@H]1SN=N2.C[C]S   Ea = 74.4 ± 0.7 kcal/mol; ΔE = 63.9 ± 0.7 kcal/mol
  C=C1C(C)SNN1C(C)=S   Ea = 76.8 ± 2.1 kcal/mol; ΔE = -4.7 ± 0.7 kcal/mol
  CC(=S)NNSC1C=C1C   Ea = 86.7 ± 0.8 kcal/mol; ΔE = 30.4 ± 0.7 kcal/mol

# COC1C=CC=CC1=O
  COC1=CC=CCC1=O   Ea = 36.5 ± 0.4 kcal/mol; ΔE = -6.3 ± 0.4 kcal/mol  ([1,5] hydrogen shift)
  COC1=C[C@@H]2C[C@@H]2C1=O   Ea = 81.4 ± 2.1 kcal/mol; ΔE = 5.7 ± 0.4 kcal/mol
  CO[C@@H]1[C@H]2C=C[C@@H]3O[C@@]321   Ea = 85.1 ± 0.4 kcal/mol; ΔE = 72.4 ± 0.4 kcal/mol